Computed reactions and their energies (electronic energies, gas phase; products apart; closed-shell steps only; ±0.03 eV)

product, reaction energy (eV)

CCC1(CCl)CCC=NC1=O
C=C(CC)CCl.C=CN=C=O	1.24  (retro-[4+2] cycloaddition)
C/C=C(\CCl)CCCN=C=O	0.26
CC/C(=C\Cl)CCCN=C=O	0.25
C=CC(CC)(CCl)C(=O)N=C	1.05
CCC1(CCl)CC=CN=C1O	0.03  ([1,5] hydrogen shift)
CCC(C=O)(CCl)CCC#N	0.26